Loss of water, calculated (gas phase, no zero-point energy; closed-shell steps only)

(barrier; kcal/mol)
CN1C=CC(O)(S)C(=O)N1 | Cn1ccc(=S)c(=O)[nH]1.O | 36.8 ± 0.7
CC=C=C(C)COC(O)O | CC=C=C(C)COC=O.O | 45.8 ± 0.4
C=CN(O)C/C(C)=N\C | C=C/N=C/C(C)=N\C.O | 58.4 ± 0.6
CC(Br)C1=C(CO)C1 | C=C1C/C1=C(\C)Br.O | 63.6 ± 0.6
C=CC(CO)OC(C)=N | C=CC(=C)OC(C)=N.O | 64.2 ± 0.6
CCN1C[C@](N)(O)[C@H]1C | CCN1CC(N)=C1C.O | 65.7 ± 0.6
N[C@H]1[C@H](CO)[SiH2][C@]1(N)S | C=C1[SiH2][C@](N)(S)[C@H]1N.O | 67.2 ± 0.6
C[C@H](O)[C@@H]1OC(=S)O[C@]1(C)Br | C=C[C@@H]1OC(=S)O[C@]1(C)Br.O | 73.1 ± 0.8
OC/C=C/P | C=CC=P.O | 73.1 ± 0.3
C[C@H](O)[C@@H]1OCCNC1=C=N | C=CC1OCCNC1=C=N.O | 73.7 ± 0.8
O=C(O)C/C=C/P | O.O=C=C/C=C/P | 75.5 ± 0.5
C=N/C(=N\C)C(O)(CC)CC | C=NC(=N\C)/C(=C/C)CC.O | 76.3 ± 0.8
O/C=C/P | C#CP.O | 79.7 ± 0.3
N=CC1(O)CCNC1 | N=CC1=CNCC1.O | 80.1 ± 0.6
O[C@]12CNCS[C@@]1(O)C2 | O.OC12C=C1CNCS2 | 80.3 ± 0.7